Isomers, calculated energies in kcal/mol (electronic energies, gas phase; best shapes found; ±0.5 kcal/mol)

isomer,energy
C[C@@]12OO[C@]1(C)OO2,0.0
C=C1OOC1(C)OO,2.5
CC1=C(COO)OO1,13.8

---

isomer,energy
CCC1(C)CCOC1=N,0.0
CCC(C)(C#N)CCO,5.8
C[C@H]1C(=N)[C@@]1(C)CCO,44.1